[1,2] shift of a group, calculated barrier and reaction energy (electronic energies, gas phase; closed-shell steps only; from a machine-learned potential)

(barrier, reaction energy; kcal/mol)
C1=CC2C=C1OC2>>[C]1OC[C@@H]2C=C[C@H]12  4.2 ± 2.0  -23.8 ± 2.0
CCOC(C=S)(NOCl)OO>>CCOC(C=S)(OO)[NH+]([O-])Cl  18.1 ± 2.2  -2.7 ± 0.8
CC=C=C1OCC(=N)B1O>>CC=C=C1OC[C]NB1O  62.1 ± 2.1  10.9 ± 0.7
O=C1CO/C1=C(/S)Cl>>O=C1COC1(Cl)[C]S  65.1 ± 0.6  45.5 ± 0.6
C=C(C)PC(C)N>>C=C(C)[PH](N)=CC  75.1 ± 0.6  18.1 ± 0.5
BC(N)C#CBr>>[NH2+]=C[BH2-]C#CBr  7.0 ± 0.4  -14.5 ± 0.4
CP1[C@@H]2CC[C@@]1(C#CF)S2>>CP12=C(C#CF)CCC1S2  36.5 ± 2.1  17.1 ± 0.7
C=C(CF)C(C)(Br)PC>>C=C(CF)C(C)=[PH](C)Br  34.9 ± 0.7  4.9 ± 0.6
CO/C=C(/CCl)SN>>CO/C=C(/CCl)[NH2+][S-]  68.4 ± 0.7  17.0 ± 0.6
O=[N+]([O-])C(Cl)CO>>O=NOC(Cl)CO  63.0 ± 0.5  -3.5 ± 0.5
NCC1=CC(=O)C=CC1([O-])O>>NCC1(O)C=C([O-])C=CC1=O  16.6 ± 0.8  0.7 ± 0.8
C=C1CCC1P(C)C>>C=C1C=P(C)(C)CC1  50.2 ± 2.1  -0.5 ± 0.6